Isomers by computed energy, kJ/mol (electronic energies, gas phase; best shapes found; ±3 kJ/mol)

isomer,energy
CC/C(NCON)=P/N,0
CC/C(=N/CON)PN,16
C/C=C(/NCON)PN,21
C/C=C(/[NH2+]CON)[P-]N,159